[R]COC(=O)OC with cyanide (substitution at carbon): computed barriers against R (gas phase, no zero-point energy; relative to the pair in contact; products in contact; closed-shell steps only; lowest routes found; ±0.8 kcal/mol)

R = isopropyl: COC(=O)OCC(C)C.[C-]#N → CC(C)CC#N.COC(=O)[O-]

| R | barrier relative to R = H (kcal/mol) | reaction energy (kcal/mol) |
|---|---|---|
| cyanomethyl | -41.5 | -36.7 |
| 4-pyridyl | -0.3 | -34.8 |
| H | 0.0 | -36.2 |
| trifluoromethyl | +0.7 | -31.9 |
| isopropyl | +3.3 | -32.3 |
| methoxycarbonyl | +3.5 | -35.3 |
(R = H: 58.3 kcal/mol)